Computed reactions and barriers (gas phase, electronic energies; products apart; machine-learned potential, ±0.4 kcal/mol)

reactant: CO[CH:1]([SH:2])[O:3]C
product: CO[CH:1]=[S:2].C[OH:3]
bonds: broken C1–O3, S2–H4; formed O3–H4
reaction energy: 5.5 kcal/mol
barrier: 37.6 kcal/mol

reactant: CO[CH:3]([O:2][CH3:1])[SH:4]
product: CO[CH:3]=[O:2].[CH3:1][SH:4]
bonds: broken C1–O2, C3–S4; formed C1–S4
reaction energy: -13.2 kcal/mol
barrier: 72.5 kcal/mol

reactant: CO[CH:1](OC)[SH:2]
product: CO[C:1](OC)=[S:2].[H:3][H:4]
bonds: broken C1–H3, S2–H4; formed H3–H4
reaction energy: 12.6 kcal/mol
barrier: 73.8 kcal/mol

reactant: C[O:1][CH:2](S)[O:3][CH3:4]
product: C[O:1][CH3:4].S[CH:2]=[O:3]
bonds: broken O1–C2, O3–C4; formed O1–C4
reaction energy: 4.4 kcal/mol
barrier: 74.7 kcal/mol

reactant: CO[CH:2]([O:1]C)[SH:3]
product: CO[CH-:2][SH+:3][O:1]C
bonds: broken O1–C2; formed O1–S3
reaction energy: 53.0 kcal/mol
barrier: 79.0 kcal/mol